Calculated reactions (gas phase, no zero-point energy; relative to separate molecules; closed-shell steps only; from a machine-learned potential)

C/C(N)=C(\[NH2:1])[NH:2]N → C/C(N)=C(\[NH3+:1])[N-:2]N ([1,3] hydrogen shift): broken N2-H3; formed N1-H3; Ea = 53.4 ± 0.5 kcal/mol

C/C(=C(\N)[NH:2][NH2:3])[NH2:1] → CC(C(N)=[NH:2])=[NH:1].[NH3:3] (loss of ammonia): broken N1-H4, N2-N3; formed N3-H4; Ea = 54.2 ± 0.5 kcal/mol

C=CC(=[CH2:1])[S:2][CH:3](C)[OH:4] → C=CC([CH3:1])=[S:2].C[CH:3]=[O:4] (loss of acetaldehyde): broken S2-C3, O4-H5; formed C1-H5; Ea = 32.5 ± 0.6 kcal/mol

CC(O)SC(C=[CH2:1])=[CH2:2] → CC(O)SC1=C[CH2:1][CH2:2]1 (ring closure (ring of 4)): formed C1-C2; Ea = 43.0 ± 0.6 kcal/mol

C=CC(=[CH2:1])[S:2][CH:3](O)[CH3:4] → C=CC([CH3:1])=[S:2].O[CH:3]=[CH2:4] (fragmentation): broken S2-C3, C4-H5; formed C1-H5; Ea = 45.5 ± 0.6 kcal/mol

C=C(SC(C)[OH:3])[CH:2]=[CH2:1] → C=C1S[C@@H](C)[O:3][C@@H:2]1[CH3:1] (rearrangement): broken O3-H4; formed C1-H4, C2-O3; Ea = 57.1 ± 0.6 kcal/mol

C=C(SC(C)[OH:3])[CH:2]=[CH2:1] → C=C1SC(C)[O:3][CH2:1][CH2:2]1 (rearrangement): broken O3-H4; formed C1-O3, C2-H4; Ea = 63.6 ± 0.6 kcal/mol

C=C[C:1](SC(C)[OH:3])=[CH2:2] → C=C[C@H:1]1S[C@@H](C)[O:3][CH2:2]1 (rearrangement): broken O3-H4; formed C1-H4, C2-O3; Ea = 69.1 ± 0.6 kcal/mol

CN1C(CO)=[CH:2]1.N#C/N=[CH:1]\CCl → C[N+]1=C(CO)[C@@H:2]1[C@@H:1](CCl)[N-]C#N (addition): formed C1-C2; Ea = 3.5 ± 0.9 kcal/mol

C=C1OC[C@H:1]2[O:2][C@@H:3]1[O:4]2 → C=C(OC[CH:1]=[O:4])[CH:3]=[O:2] (rearrangement): broken C1-O2, C3-O4; Ea = 31.7 ± 0.3 kcal/mol

CS/[C:2](=N/[CH2:1]C)[C:3](C)=[S:4] → CS[C@@:2]1(/N=[CH:1]/C)[C@@H:3](C)[S:4]1 (rearrangement): broken C1-H5; formed C2-S4, C3-H5; Ea = 44.1 ± 0.7 kcal/mol

CC/[N:1]=C(\C(C)=S)[S:2][CH3:3] → CC[N:1](C(C(C)=S)=[S:2])[CH3:3] ([1,3] shift of a group): broken S2-C3; formed N1-C3; Ea = 59.2 ± 0.7 kcal/mol

CC/N=C(/SC)C([CH3:1])=[S:2] → CC/N=C(/SC)C(=[CH2:1])[SH:2] ([1,3] hydrogen shift): broken C1-H3; formed S2-H3; Ea = 60.2 ± 0.6 kcal/mol

CS/C(=N/[CH2:2][CH3:1])C(C)=[S:3] → CS/C(N=[CH2:2])=C(\C)[S:3][CH3:1] ([1,5] shift of a group): broken C1-C2; formed C1-S3; Ea = 63.6 ± 0.6 kcal/mol

CS/C(=N/C[CH3:1])[C:2](C)=[S:3] → CSC1=NC[CH2:1][S:3][CH:2]1C (rearrangement): broken C1-H4; formed C1-S3, C2-H4; Ea = 65.1 ± 2.1 kcal/mol

C/[C:1](CS)=[CH:2]/S.OCC(=[CH2:3])[SH:4] → C[C@H:1](CS)[C@@H:2](S)[CH2:3]C(CO)=[S:4] (addition): broken S4-H5; formed C1-H5, C2-C3; Ea = 22.3 ± 0.8 kcal/mol

C/C(=C/[SH:1])CS.OC[C:3](S)=[CH2:2] → C/C(=C/[S:1][C:3](S)(CO)[CH3:2])CS (addition): broken S1-H4; formed S1-C3, H4-C2; Ea = 42.4 ± 2.1 kcal/mol

C[C@@H]1CO[C@@:1]1(N=[S:4])[CH2:2][NH2:3] → CC1CO/[C:1]1=N/[SH:4].[CH2:2]=[NH:3] (fragmentation): broken C1-C2, N3-H5; formed S4-H5; Ea = 20.0 ± 2.1 kcal/mol

NC[C@:3]1(N=[S:4])OC[C@H:2]1[CH3:1] → NC/[C:3](=N/[SH:4])OC[CH:2]=[CH2:1] (rearrangement): broken C1-H5, C2-C3; formed S4-H5; Ea = 27.9 ± 2.1 kcal/mol

NC[C@:3]1(N=[S:4])OC[C@H:2]1[CH3:1] → NC/[C:3](=N\[SH:4])OC[CH:2]=[CH2:1] (rearrangement): broken C1-H5, C2-C3; formed S4-H5; Ea = 29.9 ± 2.1 kcal/mol

C[C@@H]1CO[C@]1(C[NH2:1])[N:2]=[S:3] → C[C@@H]1CO[C@@]12C[NH:1][S:3][NH:2]2 (rearrangement): broken N1-H4; formed N1-S3, N2-H4; Ea = 38.0 ± 2.1 kcal/mol

C[C@@H]1[CH2:1][O:2][C@:3]1(CN)N=[S:4] → CC([CH:1]=[O:2])/[C:3](CN)=N\[SH:4] (rearrangement): broken C1-H5, O2-C3; formed S4-H5; Ea = 40.1 ± 2.2 kcal/mol

BrC1=[CH:2]C1=[O:1].C[C@@H]1N[C@@:3]1([OH:4])[Br:5] → BrC1=C([OH:1])[CH:2]1[Br:5].CC1N[C:3]1=[O:4] (exchange): broken C3-Br5, O4-H6; formed O1-H6, C2-Br5; Ea = 7.7 ± 0.8 kcal/mol

BrC1=C[C:2]1=[O:1].C[C@@H]1N[C@]1(Br)[OH:3] → C[C@@H]1N[C@]1(Br)[O:3][C@:2]1([OH:1])C=C1Br (addition): broken O3-H4; formed O1-H4, C2-O3; Ea = 32.4 ± 0.8 kcal/mol

C[C@@H]1N[C@]1(Br)[OH:3].O=C1[CH:1]=[C:2]1Br → C[C@@H]1N[C@]1(Br)[O:3][C@:2]1(Br)C(=O)[CH2:1]1 (addition): broken O3-H4; formed C1-H4, C2-O3; Ea = 51.0 ± 0.8 kcal/mol